Partners for COC(=O)C=N: lowest calculated barriers found (gas phase, electronic energies; relative to separate molecules; from a machine-learned potential)

trimethylamine: COC(=O)C(N)CN(C)C, barrier 45.4 ± 0.7 kcal/mol, ΔE -22.3 ± 0.7 kcal/mol
aniline: COC(=O)[C@H]1N[C@@H]2C=C[C@H]1C=C2N, barrier 34.3 ± 0.9 kcal/mol, ΔE +11.1 ± 0.9 kcal/mol
silane: COC(C=N)O[SiH3], barrier 40.1 ± 0.5 kcal/mol, ΔE -23.4 ± 0.5 kcal/mol
hydrazine: COC(O)(C=N)NN, barrier 35.9 ± 0.6 kcal/mol, ΔE -3.3 ± 0.6 kcal/mol
formic acid: COC(=O)C(N)OC=O, barrier 10.3 ± 0.6 kcal/mol, ΔE -14.8 ± 0.6 kcal/mol
methanol: COC(O)(C=N)OC, barrier 39.5 ± 0.6 kcal/mol, ΔE -1.4 ± 0.6 kcal/mol
methanethiol: COC(=O)C(N)SC, barrier 31.2 ± 2.1 kcal/mol, ΔE -21.5 ± 0.6 kcal/mol